[R]C#N with methanethiol: computed barriers for 6 substituents R (gas phase, electronic energies; relative to separate molecules; closed-shell steps only; lowest routes found; from a machine-learned potential, ±2 kJ/mol)

R = methyl: CC#N.CS → C/N=C(/C)S

R,barrier relative to R = H / kJ/mol,reaction energy / kJ/mol
amino,-5,-55
aminomethyl,8,-29
trifluoromethyl,-35,-63
H,0,-27
trifluoromethoxy,-43,-101
methyl,17,-16
(R = H: 354 kJ/mol)